Easiest reactions found, calculated (gas phase, electronic energies; reactants and products apart; ±3 kJ/mol)

reaction, barrier, reaction energy (kJ/mol)
CNC(C#CO)C=O -> C[NH2+]C(C#C[O-])C=O | 135 | +6
CNC(C#CO)C=O -> CNC(C=O)C=C=O | 149 | -133
CNC(C#CO)C=O -> C[NH+]1C2[C-]=C(O)OC21 | 180 | +169
CNC(C#CO)C=O -> CNC1=C=C(O)OC1 | 194 | -55
CNC(C#CO)C=O -> CNc1coc(O)c1 | 204 | -189
C=C(Br)C1=NC1.CC=C=C=C=O -> C=C(Br)[C@]12CN1C(=O)C#C[C@H]2C | 48 | -96
C=C(Br)C1=NC1.CC=C=C=C=O -> C[C@H]1C#CC(=O)C[C@]1(Br)C1=NC1 | 73 | -71
C=C(Br)C1=NC1.CC=C=C=C=O -> C=CC(=C=C=O)C(C)(Br)C1=NC1 | 137 | -122
CNC12CC[BH-]1[NH2+]2 -> C/[NH+]=C1\CC[BH-]1N | 18 | -37
CNC12CC[BH-]1[NH2+]2 -> CN[C]CCBN | 157 | -28
CNC12CC[BH-]1[NH2+]2 -> BCCC(=N)NC | 198 | -19
C[C@]1(N)N=C(O)C[C@@H](S)O1 -> C[C@]1(N)NC(=O)C[C@@H](S)O1 | 147 | -40
C[C@]1(N)N=C(O)C[C@@H](S)O1 -> CC1=NC(O)=CC(S)O1.N | 168 | +65
C[C@]1(N)N=C(O)C[C@@H](S)O1 -> CC(=N)/N=C(/O)CC(O)S | 168 | +25
C[C@]1(N)N=C(O)C[C@@H](S)O1 -> C/C(N)=N\C(O)(S)CC=O | 171 | +43
C[C@]1(N)N=C(O)C[C@@H](S)O1 -> CC(N)(O)/N=C(/O)CC=S | 174 | +55
C[C@]1(N)N=C(O)C[C@@H](S)O1 -> C=C(N)/N=C(/O)CC(O)S | 192 | +55
C[C@]1(N)N=C(O)C[C@@H](S)O1 -> C=C(O)/N=C(\C)N.O=CS | 210 | +103
C[C@]1(N)N=C(O)C[C@@H](S)O1 -> C/C(O)=N\C(C)(N)OC=S | 345 | +51